Isomers, calculated energies in kcal/mol (gas phase, no zero-point energy; best shapes found; ±0.5 kcal/mol)

C=C(N)CC(C)=S < C=C1CC1(C)SN < CC1=C(CSN)C1
0.0, 31.4, 43.2